Addition, calculated reaction energy (gas phase, no zero-point energy; relative to separate molecules; closed-shell steps only; from a machine-learned potential, ±0.7 kcal/mol)

reaction energy in kcal/mol
CBC.Sc1ccc[nH]1>>CB(C)C1CC=C(S)N1  -7.2
C=P.CC(C)c1ccc[nH]1>>CPC1C=CNC1=C(C)C  -11.6
CCC12CN1P2.ClC1=CCN=C1>>CC[C@]12CN1P2[C@H]1NCC=C1Cl  -15.3
Cc1ccc[nH]1.Oc1ccccc1>>C[C@]1([C@H]2C=CC=CC2=O)CC=CN1  +17.3
COc1ccc[nH]1.P>>COC1(P)C=CCN1  +2.1
C1=CCC=C1.Sc1ccc[nH]1>>SC1(C2C=CC=C2)CC=CN1  -1.2
CCc1ccc[nH]1.F>>CCC1=CCC(F)N1  +2.7
BO.COc1ccc[nH]1>>BOC1CC=C(OC)N1  +1.3
CBC.c1c[nH]c(-c2cccs2)c1>>CB(C)C1C=CN/C1=C1\CC=CS1  +5.0
CO.O=C(O)c1ccc[nH]1>>OCC1C=CNC1=C(O)O  +25.5